Addition: 15 computed examples (electronic energies, gas phase; relative to separate molecules; closed-shell steps only)

barrier, reaction energy in kcal/mol
C#N.C/C=C\C#N>>CC=C=C=NC=N  52.9 ± 0.5  31.0 ± 0.5
C=CC(=C)C.CP(C)/C=C/C#N>>CC(C)=CCCP(C)/C=C/C#N  57.6 ± 2.2  -20.1 ± 0.8
Br.CC#C/C=C/C#N>>CC#C/C=C/C(=N)Br  29.9 ± 0.6  -6.8 ± 0.6
N#C/C=C/C=O.c1c[nH]cn1>>N#CC(/C=C\O)c1cnc[nH]1  31.6 ± 0.8  -15.8 ± 0.8
CBC.N#C/C=C\C(=O)O>>CB(C)/N=C\C=C/C(=O)O  12.2 ± 0.7  -40.6 ± 0.7
C=CC#N.C=CC=C>>C=C=C=NC(C)C=C  52.1 ± 0.6  21.3 ± 0.6
C=C1NC1O.N=C(O)O>>NC(O)(O)CC1=NC1O  30.6 ± 0.6  -20.4 ± 0.6
C=C1C(=N)C1C.CCC(=N)CC>>CCC(=N)[C@H](C)C[C@H]1C(=N)[C@@H]1C  72.3 ± 0.8  -33.4 ± 0.8
CO/C=C/C#N.F>>COCC(F)C#N  67.3 ± 0.5  0.2 ± 0.5
N#C/C=C\N.Oc1ccccc1>>NC=C=C=NC1(O)C=CC=CC1  73.8 ± 0.8  52.6 ± 0.8
N#C/C=C/C#N.c1c[nH]cn1>>N#CCC=C=Nc1ncc[nH]1  78.3 ± 0.8  0.8 ± 0.8
N#C/C=C/B(O)O.Nc1ccccc1>>N#C/C=C/B(O)O[C@H]1C=CC=C[C@@H]1N  76.4 ± 1.0  26.6 ± 1.0
CCO.CS(=O)/C=C/C#N>>CC(O)O[S+](C)[CH-]CC#N  72.5 ± 2.2  0.0 ± 0.7
C#N.N#C/C=C/c1ccco1>>N#C/C=C/C1(C#N)C=CCO1  49.6 ± 0.8  2.6 ± 0.8
Br.CC(=O)C/C=C\C#N>>CC(=O)CCC=C=NBr  43.6 ± 2.1  26.2 ± 0.7